Calculated reactions and barriers (gas phase, electronic energies; reactants and products apart; machine-learned potential)

CC1=C([OH:3])SC1.CC[SiH2][C:1]#[N:2]>>CC[SiH2][C:1](=[NH:2])[O:3]C1=C(C)CS1
broken O3-H4; formed C1-O3, N2-H4
barrier 189 ± 3 kJ/mol   reaction energy 16 ± 3 kJ/mol

CC1=[C:2]([OH:3])SC1.CC[SiH2:1]C#N>>CC1=[CH:2]SC1.CC[SiH:1](C#N)[OH:3]
broken Si1-H4, C2-O3; formed Si1-O3, H4-C2
barrier 212 ± 3 kJ/mol   reaction energy -161 ± 3 kJ/mol

---

C/C(=[CH:1]\O)[C:2](C)(C(C)C)[CH2:3][OH:4]>>C/C([CH2:1]O)=[C:2](/C)C(C)C.[CH2:3]=[O:4]
broken C2-C3, O4-H5; formed C1-H5
barrier 205 ± 2 kJ/mol   reaction energy 96 ± 2 kJ/mol

C/C(=C\O)[C:1](C)(C(C)C)[CH2:2][OH:3]>>C/C(=C\O)[CH:1](C)C(C)C.[CH2:2]=[O:3]
broken C1-C2, O3-H4; formed C1-H4
barrier 379 ± 2 kJ/mol   reaction energy 73 ± 2 kJ/mol

---

C/[C:1](C#N)=C(/[O-])O[CH3:2]>>C[CH:1](C#N)C(=O)O[CH2-:2]
broken C2-H3; formed C1-H3
barrier 194 ± 2 kJ/mol   reaction energy 182 ± 2 kJ/mol

C/C(C#N)=[C:1](/[O-])[O:3][CH3:2]>>C/C(C#N)=[C:1](/[O-])[CH2:2][OH:3]
broken C1-O3, C2-H4; formed C1-C2, O3-H4
barrier 278 ± 2 kJ/mol   reaction energy -10 ± 2 kJ/mol

C/C(C#N)=C(/[O-])[O:2][CH3:1]>>C[C-](C#N)C(=O)[OH+:2][CH2-:1]
broken C1-H3; formed O2-H3
barrier 355 ± 2 kJ/mol   reaction energy 306 ± 2 kJ/mol

---

CN([CH:2]=[CH2:1])[CH:3]=C(N)[NH2:4]>>CN1[C@H:2]([CH3:1])[C@@H:3]1C(N)=[NH:4]
broken N4-H5; formed C1-H5, C2-C3
barrier 179 ± 2 kJ/mol   reaction energy -16 ± 2 kJ/mol

C=CN(C)C=C([NH2:1])[NH2:2]>>C=CN(C)/C=C(/[NH-:1])[NH3+:2]
broken N1-H3; formed N2-H3
barrier 231 ± 2 kJ/mol   reaction energy 166 ± 2 kJ/mol

C=CN(C)C=C([NH2:1])[NH2:2]>>C=CN(C)/C=C(/[NH3+:1])[NH-:2]
broken N2-H3; formed N1-H3
barrier 232 ± 2 kJ/mol   reaction energy 185 ± 3 kJ/mol

C[N:2](C=C(N)N)C=[CH2:1]>>C[NH+:2](C=C(N)N)C=[CH-:1]
broken C1-H3; formed N2-H3
barrier 293 ± 2 kJ/mol   reaction energy 253 ± 2 kJ/mol

---

FC([O:3][N:2]=[CH2:1])=[O:4]>>FC(=[O:3])[OH:4].[CH:1]#[N:2]
broken C1-H5, N2-O3; formed O4-H5
barrier 125 ± 2 kJ/mol   reaction energy -137 ± 2 kJ/mol

O=[C:4]([O:3][N:2]=[CH2:1])[F:5]>>O=[C:4]=[O:3].[CH:1](=[NH:2])[F:5]
broken C1-H6, N2-O3, C4-F5; formed C1-F5, N2-H6
barrier 259 ± 2 kJ/mol   reaction energy -201 ± 2 kJ/mol

F[C:3](O[N:2]=[CH2:1])=[O:4]>>F[C:3]12O[N:2]1[CH2:1][O:4]2
formed C1-O4, N2-C3
barrier 277 ± 2 kJ/mol   reaction energy 183 ± 2 kJ/mol

O=C(F)[O:3][N:2]=[CH2:1]>>O=C(F)[O:3][CH:1]=[NH:2]
broken C1-H4, N2-O3; formed C1-O3, N2-H4
barrier 304 ± 2 kJ/mol   reaction energy -146 ± 2 kJ/mol

---

CC(=O)/C=[CH:1]/OC(C)=O.C[S+](C)[CH2-:2]>>CC(=O)O[CH:1](/C=C(\C)[O-])[CH2:2][S+](C)C
formed C1-C2
barrier 35 ± 4 kJ/mol   reaction energy -63 ± 4 kJ/mol